Isomers by computed energy, kJ/mol (gas phase, no zero-point energy; best shapes found; ±3 kJ/mol)

| isomer | energy |
|---|---|
| C=C1CNC(CN)C1=C | 0 |
| CC#CCC/N=C/CN | 90 |
| C=C=C(C)C(CN)N=C | 108 |
| C=C1CN2[C@H](CN)[C@@]12C | 121 |

| isomer | energy |
|---|---|
| CC(C)(Br)C(=O)C=C=NO | 0 |
| COC(/C=C/N=O)=C(\C)Br | 88 |
| CO/C(C=C=NO)=C(\C)Br | 102 |

| isomer | energy |
|---|---|
| O=C=NCC(=C=S)CO | 0 |
| O=C1NCC2=C(S)C2O1 | 73 |
| O=C=NCC1=C(S)C1O | 98 |
| O=C=NC/C([C]S)=C/O | 106 |

| isomer | energy |
|---|---|
| C=CCNC(C)=O | 0 |
| CC1=NCCCO1 | 6 |
| C=C1NCCCO1 | 69 |
| C=CCNC(=C)O | 103 |
| C=CCOC(=C)N | 119 |
| C=C=NCCCO | 138 |

| isomer | energy |
|---|---|
| CN1C(=O)OC[PH]1=O | 0 |
| C=NC(=O)OCPO | 188 |
| C=PON(C)C(=O)O | 282 |
| CN1OPCOC1=O | 299 |
| C[NH+]1O[P-]COC1=O | 484 |

| isomer | energy |
|---|---|
| CC1=C=CCCC(C)(C)N1 | 0 |
| C#C/C(C)=N/C(C)(C)CC | 26 |
| CCC1(C)CCC2=C(C)N21 | 130 |

| isomer | energy |
|---|---|
| Cc1cc(O)c(C)[nH]1 | 0 |
| C=C1NC(C)CC1=O | 27 |
| CC1=NC(C)C=C1O | 31 |
| C=C1NC(C)C=C1O | 65 |
| C=C/C=C(/O)C(=C)N | 117 |

| isomer | energy |
|---|---|
| C=C(NC)C(=O)NCCN=N | 0 |
| C=C(NC)C1(O)N=NCCN1 | 56 |
| C=C(NC)C(=O)/N=N\CCN | 67 |
| CN[C@]1(C)N2N=CCN[C@]21O | 74 |

| isomer | energy |
|---|---|
| CC(=O)N/C(C)=C(/F)N(C)C | 0 |
| C/C(O)=N\C(C)=C(\F)N(C)C | 46 |
| C=C(O)/N=C(/C)C(F)N(C)C | 85 |

| isomer | energy |
|---|---|
| CCCC1CC(=O)CP1C | 0 |
| CCCC1C=C(O)CP1C | 39 |
| CCCC(C)P(C)C=C=O | 76 |
| CCCC(C=C=O)P(C)C | 97 |
| CCC[C@]12C[C@@]1(O)CP2C | 152 |
| C=PC(CCC)CC(=C)O | 156 |